Substituent effects on [R]C#C with phenol ([4+2] cycloaddition), computed (electronic energies, gas phase; relative to separate molecules; lowest routes found)

R = aminomethyl: C#CCN.Oc1ccccc1 → NCC1=C[C@]2(O)C=C[C@H]1C=C2

barrier, kcal/mol
C#CC(N)=O.Oc1ccccc1 → NC(=O)C1=C[C@]2(O)C=C[C@H]1C=C2: 34.0 ± 0.8
C#CSC.Oc1ccccc1 → CSC1=C[C@]2(O)C=C[C@H]1C=C2: 38.6 ± 0.8
C#C.Oc1ccccc1 → OC12C=CC(C=C1)C=C2: 39.0 ± 0.4
C#CCN.Oc1ccccc1 → NCC1=C[C@]2(O)C=C[C@H]1C=C2: 39.1 ± 0.8
C#CC1CC1.Oc1ccccc1 → O[C@]12C=C[C@H](C=C1)C(C1CC1)=C2: 39.5 ± 0.5